Easiest reactions found, calculated (gas phase, electronic energies; products apart)

reactant: C[C@H]1C(=O)[C@H](C)S[C@@H]1N
product: C[C@H](S)C(=O)[C@H](C)C=N
reaction energy: 17 ± 1 kcal/mol
barrier: 44 ± 1 kcal/mol

reactant: C[C@H]1C(=O)[C@H](C)S[C@@H]1N
product: CC1=CSC(C)C1=O.N
reaction energy: 7 ± 1 kcal/mol
barrier: 55 ± 1 kcal/mol

reactant: C[C@H]1C(=O)[C@H](C)S[C@@H]1N
product: C/C=C(/O)C(C)SC=N
reaction energy: 23 ± 1 kcal/mol
barrier: 61 ± 1 kcal/mol

reactant: C[C@H]1C(=O)[C@H](C)S[C@@H]1N
product: C[C@@H]1S[C@@H]2N[C@@]1(O)[C@@H]2C
reaction energy: 21 ± 1 kcal/mol
barrier: 70 ± 1 kcal/mol

reactant: C[C@H]1C(=O)[C@H](C)S[C@@H]1N
product: CC1=C(O)[C@H](C)S[C@@H]1N
reaction energy: 8 ± 1 kcal/mol
barrier: 75 ± 1 kcal/mol

reactant: C[C@H]1C(=O)[C@H](C)S[C@@H]1N
product: C=CC(=O)[C@H](C)[C@@H](N)S
reaction energy: 21 ± 1 kcal/mol
barrier: 82 ± 1 kcal/mol


reactant: CCOC(=S)S
product: CCO.S=C=S
reaction energy: -1 ± 1 kcal/mol
barrier: 40 ± 1 kcal/mol

reactant: CCOC(=S)S
product: C=C.O=C(S)S
reaction energy: 15 ± 1 kcal/mol
barrier: 45 ± 1 kcal/mol

reactant: CCOC(=S)S
product: CCSC(=O)S
reaction energy: -13 ± 1 kcal/mol
barrier: 47 ± 1 kcal/mol

reactant: CCOC(=S)S
product: CCS.O=C=S
reaction energy: -16 ± 1 kcal/mol
barrier: 69 ± 1 kcal/mol

reactant: CCOC(=S)S
product: SC1(S)CCO1
reaction energy: 20 ± 1 kcal/mol
barrier: 92 ± 1 kcal/mol


reactant: NC(S)(S)C(=S)Br
product: NC(=S)C(S)(S)Br
reaction energy: -13 ± 1 kcal/mol
barrier: 19 ± 1 kcal/mol

reactant: NC(S)(S)C(=S)Br
product: N[C@]1(S)S[C@]1(S)Br
reaction energy: 1 ± 1 kcal/mol
barrier: 36 ± 1 kcal/mol

reactant: NC(S)(S)C(=S)Br
product: NC(=S)C(=S)Br.S
reaction energy: 0 ± 1 kcal/mol
barrier: 39 ± 1 kcal/mol


reactant: CSN(O)CN(O)P
product: CSN(O)CN=P.O
reaction energy: -20 ± 1 kcal/mol
barrier: 50 ± 1 kcal/mol

reactant: CSN(O)CN(O)P
product: CS/N=C/N(O)P.O
reaction energy: -32 ± 1 kcal/mol
barrier: 53 ± 1 kcal/mol

reactant: CSN(O)CN(O)P
product: CSN(O)CN=[PH2]O
reaction energy: -45 ± 1 kcal/mol
barrier: 53 ± 2 kcal/mol